Computed reactions, easiest found (gas phase, no zero-point energy; products apart; closed-shell steps only)

{
 "reactant": "COC(=O)ON1OS1",
 "reactions_kcal_mol": [
  {
   "product": "COC(=O)ON=S=O",
   "barrier": 17.2,
   "reaction_energy": -54.6,
   "error": 2.1,
   "type": "ring opening"
  },
  {
   "product": "COC(=O)O[N+](=O)[S-]",
   "barrier": 24.9,
   "reaction_energy": -26.0,
   "error": 2.1,
   "type": "ring opening"
  },
  {
   "product": "COC(=O)OS1=NO1",
   "barrier": 29.4,
   "reaction_energy": -10.8,
   "error": 0.6,
   "type": "[2,3] sigmatropic shift"
  },
  {
   "product": "COC(=O)OSN=O",
   "barrier": 39.8,
   "reaction_energy": -48.2,
   "error": 0.7
  }
 ]
}

{
 "reactant": "O=C[C@H]1[C@H]2C=CN[C@@H]12",
 "reactions_kcal_mol": [
  {
   "product": "O=CC1C=C[CH-][NH+]=C1",
   "barrier": 13.9,
   "reaction_energy": 6.9,
   "error": 0.6,
   "type": "ring opening"
  },
  {
   "product": "O[C@H]1[C@H]2C=N[C@@H]3[C@H]2[C@H]13",
   "barrier": 39.9,
   "reaction_energy": 9.8,
   "error": 0.6
  },
  {
   "product": "O=C=CC1C=CCN1",
   "barrier": 43.5,
   "reaction_energy": -1.4,
   "error": 0.6
  },
  {
   "product": "C1=N[C@H]2[C@H]3CO[C@@H]1[C@H]32",
   "barrier": 60.0,
   "reaction_energy": 1.4,
   "error": 0.7
  }
 ]
}

{
 "reactant": "CCN(C1=C(O)C1)C(N)O",
 "reactions_kcal_mol": [
  {
   "product": "CCN(C=O)C1=C(O)C1.N",
   "barrier": 38.4,
   "reaction_energy": -1.2,
   "error": 0.7,
   "type": "loss of ammonia"
  },
  {
   "product": "CC/N=C1\\CC1O.N=CO",
   "barrier": 46.5,
   "reaction_energy": -0.9,
   "error": 0.7
  },
  {
   "product": "CCN(C=N)C1=C(O)C1.O",
   "barrier": 46.9,
   "reaction_energy": 8.2,
   "error": 0.7,
   "type": "loss of water"
  },
  {
   "product": "CCN(C(C)=C=O)C(N)O",
   "barrier": 63.6,
   "reaction_energy": -32.3,
   "error": 0.7
  }
 ]
}

{
 "reactant": "COC(C)C1=C(C)CCC1",
 "reactions_kcal_mol": [
  {
   "product": "C/C=C1/CCCC1C.C=O",
   "barrier": 54.4,
   "reaction_energy": 15.1,
   "error": 0.4,
   "type": "loss of formaldehyde"
  },
  {
   "product": "CO[C@H](C)[C@@H]1[C@@H]2CC[C@]12C",
   "barrier": 85.3,
   "reaction_energy": 32.2,
   "error": 2.0
  }
 ]
}

{
 "reactant": "C=C(C)CC(F)=C=O",
 "reactions_kcal_mol": [
  {
   "product": "C[C@]12CC(=O)[C@@]1(F)C2",
   "barrier": 16.3,
   "reaction_energy": -7.1,
   "error": 0.6
  },
  {
   "product": "C=C1CC(O)=C(F)C1",
   "barrier": 69.8,
   "reaction_energy": -22.6,
   "error": 0.6
  },
  {
   "product": "C#CC.C=C(F)C=O",
   "barrier": 70.3,
   "reaction_energy": 22.8,
   "error": 0.6
  }
 ]
}

{
 "reactant": "COC(=C=S)[C@]1(F)C[C@]1(O)F",
 "reactions_kcal_mol": [
  {
   "product": "COC1=C(S)C1(F)CC(=O)F",
   "barrier": 33.2,
   "reaction_energy": -20.7,
   "error": 0.8
  },
  {
   "product": "COC1=C2S[C@@](O)(F)C[C@@]12F",
   "barrier": 44.3,
   "reaction_energy": 0.3,
   "error": 0.8
  },
  {
   "product": "COC1=C(CC(=O)F)C1=S.F",
   "barrier": 52.1,
   "reaction_energy": -18.0,
   "error": 0.9,
   "type": "loss of hydrogen fluoride"
  },
  {
   "product": "COC(=C=S)C1(F)CC1=O.F",
   "barrier": 55.4,
   "reaction_energy": 20.9,
   "error": 0.8,
   "type": "loss of hydrogen fluoride"
  }
 ]
}

{
 "reactant": "C#CC12CB(C)CP1C2",
 "reactions_kcal_mol": [
  {
   "product": "C=C=C1CP=CB(C)C1",
   "barrier": 55.0,
   "reaction_energy": -3.5,
   "error": 0.6
  },
  {
   "product": "C#CC1(C)CB(C)C=P1",
   "barrier": 63.9,
   "reaction_energy": -0.1,
   "error": 0.6
  },
  {
   "product": "C#CC1=CPCB(C)C1",
   "barrier": 75.6,
   "reaction_energy": -0.7,
   "error": 0.7
  },
  {
   "product": "C#C[C@]12C[C@H]1B(C)CP2",
   "barrier": 84.5,
   "reaction_energy": 8.2,
   "error": 2.1
  }
 ]
}

{
 "reactant": "CC1=NC(=O)CC(=O)C1",
 "reactions_kcal_mol": [
  {
   "product": "C=C(C)N=C=O.C=C=O",
   "barrier": 57.8,
   "reaction_energy": 32.9,
   "error": 0.6,
   "type": "retro-[4+2] cycloaddition"
  },
  {
   "product": "CC1=NC(O)=CC(=O)C1",
   "barrier": 59.0,
   "reaction_energy": 0.2,
   "error": 0.7,
   "type": "[1,3] hydrogen shift"
  },
  {
   "product": "CC1=NC(=O)CC(O)=C1",
   "barrier": 61.9,
   "reaction_energy": 3.0,
   "error": 0.6,
   "type": "[1,3] hydrogen shift"
  },
  {
   "product": "C=C1CC(=O)CC(=O)N1",
   "barrier": 65.4,
   "reaction_energy": -6.2,
   "error": 0.6,
   "type": "[1,3] hydrogen shift"
  },
  {
   "product": "CC1=CC(=O)CC(O)=N1",
   "barrier": 66.3,
   "reaction_energy": -3.8,
   "error": 0.6,
   "type": "[1,5] hydrogen shift"
  }
 ]
}